Calculated reactions, lowest barriers found (gas phase, electronic energies; reactants and products apart; closed-shell steps only)

C[C@@]1([SiH3])O[C@H](F)CCS1
1. C=C([SiH3])SCCC(O)F; barrier 62.8 ± 0.7 kcal/mol   ΔE = 9.4 ± 0.7 kcal/mol
2. C[C@H]1[SiH2]O[C@H](F)CCS1; barrier 63.2 ± 0.6 kcal/mol   ΔE = -38.0 ± 0.6 kcal/mol
3. C=C([SiH3])OC(F)CCS; barrier 69.4 ± 0.6 kcal/mol   ΔE = 17.4 ± 0.6 kcal/mol

CC(N)(N)C(=O)SC[SiH3]
1. CC(=N)N.[C-]#[O+].[SiH3]CS; barrier 43.9 ± 0.7 kcal/mol   ΔE = 22.3 ± 0.6 kcal/mol
2. CC(N)(N)C1O[SiH2]CS1; barrier 48.0 ± 0.7 kcal/mol   ΔE = -29.2 ± 0.6 kcal/mol
3. CSC(=O)C(C)(N)N[SiH3]; barrier 50.2 ± 0.6 kcal/mol   ΔE = -11.5 ± 0.6 kcal/mol
4. C1[SiH2]S1.CC(N)(N)C=O; barrier 52.9 ± 0.7 kcal/mol   ΔE = 18.2 ± 0.6 kcal/mol
5. CC(=N)C(=O)SC[SiH3].N; barrier 61.7 ± 0.6 kcal/mol   ΔE = 13.7 ± 0.6 kcal/mol
6. CC(N)(N)C(=S)OC[SiH3]; barrier 63.9 ± 0.6 kcal/mol   ΔE = 18.1 ± 0.6 kcal/mol
7. C[C@@]1(N)N[C@@]1(O)SC[SiH3]; barrier 64.8 ± 0.6 kcal/mol   ΔE = 29.9 ± 0.6 kcal/mol
8. C=C(N)C(=O)SC[SiH3].N; barrier 70.0 ± 0.6 kcal/mol   ΔE = 14.8 ± 0.6 kcal/mol
9. C.N=C(N)C(=O)SC[SiH3]; barrier 94.3 ± 0.7 kcal/mol   ΔE = 8.6 ± 0.6 kcal/mol

CP(OCO)C(Cl)C=N
1. C=O.CP=O.N/C=C/Cl; barrier 32.6 ± 0.6 kcal/mol   ΔE = 44.1 ± 0.7 kcal/mol
2. C=O.CP(O)C(Cl)C=N; barrier 55.5 ± 0.6 kcal/mol   ΔE = 17.1 ± 0.6 kcal/mol
3. CP(OCO)/C(Cl)=C\N; barrier 68.6 ± 0.7 kcal/mol   ΔE = 1.9 ± 0.6 kcal/mol
4. CP(C=C=N)OCO.Cl; barrier 73.3 ± 0.6 kcal/mol   ΔE = 23.6 ± 0.6 kcal/mol

C=C/N=N/S.Clc1c[nH]ooo1
1. SN1N=CC[C@@]2(Cl)OOON[C@@H]12; barrier 22.4 ± 0.8 kcal/mol   ΔE = -46.5 ± 0.8 kcal/mol

CSN=C=C=C1OC1C
1. C/C=C(/[O-])C#C/N=[S+]/C; barrier 24.0 ± 2.1 kcal/mol   ΔE = 10.2 ± 2.1 kcal/mol
2. C=CC(O)=C=C=NSC; barrier 50.4 ± 0.6 kcal/mol   ΔE = -23.8 ± 0.6 kcal/mol

C=CC(C)(Cl)/C(C)=C/C
1. C=CC(=C)/C(C)=C/C.Cl; barrier 41.5 ± 0.7 kcal/mol   ΔE = 15.0 ± 0.6 kcal/mol
2. CC1=C(C)[C@@H](Cl)C[C@@H]1C; barrier 44.3 ± 0.8 kcal/mol   ΔE = -24.5 ± 0.6 kcal/mol
3. C=C=C(C)/C(C)=C/C.Cl; barrier 50.1 ± 0.7 kcal/mol   ΔE = 24.3 ± 0.6 kcal/mol
4. C=C[C@@]1(C)[C@H](C)[C@]1(C)Cl; barrier 66.6 ± 0.6 kcal/mol   ΔE = 6.0 ± 0.6 kcal/mol
5. C=C1[C@@H](C)CC[C@]1(C)Cl; barrier 67.6 ± 2.1 kcal/mol   ΔE = -18.9 ± 0.6 kcal/mol
6. C#C.CC/C(C)=C(/C)Cl; barrier 72.5 ± 0.6 kcal/mol   ΔE = 37.3 ± 0.6 kcal/mol
7. C[C@@H]1C=C[C@@](C)(Cl)[C@H]1C; barrier 100.5 ± 0.6 kcal/mol   ΔE = -21.1 ± 0.7 kcal/mol

C/C=N/C(CN)CF
1. C[C@@H]1NC[C@H](CF)N1; barrier 53.4 ± 0.6 kcal/mol   ΔE = -6.5 ± 0.6 kcal/mol
2. C=N.CC/N=C/CF; barrier 55.0 ± 0.6 kcal/mol   ΔE = 27.4 ± 0.6 kcal/mol
3. C=N.CC/N=C\CF; barrier 61.0 ± 0.6 kcal/mol   ΔE = 31.0 ± 0.6 kcal/mol
4. C=C(CN)/N=C/C.F; barrier 65.3 ± 0.6 kcal/mol   ΔE = 10.1 ± 0.6 kcal/mol
5. C/C=N/C(F)CCN; barrier 80.4 ± 0.6 kcal/mol   ΔE = -5.1 ± 0.6 kcal/mol

C=C(C)C(O)(Br)CON
1. Br.C=C(C)C(=O)CON; barrier 25.1 ± 0.7 kcal/mol   ΔE = 10.4 ± 0.6 kcal/mol
2. C=C(C)C(O)(CBr)ON; barrier 47.5 ± 0.7 kcal/mol   ΔE = -4.4 ± 0.6 kcal/mol
3. CC(C)(Br)C(=O)CON; barrier 54.8 ± 0.7 kcal/mol   ΔE = -9.9 ± 0.6 kcal/mol
4. CC1(C)NOCC1(O)Br; barrier 59.7 ± 0.7 kcal/mol   ΔE = -13.9 ± 0.6 kcal/mol
5. CC1(C)OC1(Br)CON; barrier 70.8 ± 0.7 kcal/mol   ΔE = 12.0 ± 0.6 kcal/mol